Isomers by computed energy, kcal/mol (gas phase, electronic energies; best shapes found)

isomer,energy
CNC(=N)SSC,0.0
CNC(=S)NSC,1.8 ± 0.5
CN/C(S)=N\SC,18.2 ± 0.5
C/N=C(/S)NSC,20.0 ± 0.5
C[NH2+]/C([S-])=N/SC,27.6 ± 0.5
C/N=C(\[S-])[NH2+]SC,37.6 ± 0.5

isomer,energy
C[C@@H](Br)O[C@@H](C)C=O,0.0
C=C(CO)OC(C)Br,9.5 ± 0.6
C[C@@H](Br)O[C@]1(C)CO1,15.3 ± 0.6

isomer,energy
N[C@H]1C[C@]12NCO/C2=N\O,0.0
CN/C(CC=N)=C(/O)N=O,3.4 ± 2.1
CN[C@@]1(C(=O)N=O)C[C@@H]1N,22.4 ± 2.1

isomer,energy
CCC(=O)CC1(C)CCOC1,0.0
C/C=C(\O)CC(C)(C)CC=O,3.1 ± 0.4
C/C=C(\O)CC1(C)CCOC1,9.4 ± 0.4